Lowest calculated barriers found (gas phase, electronic energies; products apart; closed-shell steps only; ±0.6 kcal/mol)

From C[C@@H]1OCC[C@@]1(C)N

| product | barrier (kcal/mol) | reaction energy (kcal/mol) |
|---|---|---|
| C=CC(C)(N)CCO | 67.8 | +13.3 |
| CC1=CCOC1C.N | 70.5 | +14.3 |
| C[C-]1OCCC1(C)[NH3+] | 78.8 | +73.9 |
| CCOC(C)C(C)=N | 93.7 | +8.9 |